Loss of ethane: 10 computed examples (electronic energies, gas phase; closed-shell steps only; from a machine-learned potential)

barrier in eV
CCC(C)(N)/C=C/O | CC.CC(=N)/C=C/O | 4.24 ± 0.03
CC[C@](S)(NC)[C@H](C)Cl | CC.CNC(=S)C(C)Cl | 3.04 ± 0.03
CCC(=N)CC(C)(O)/N=C\F | CC.CC(O)(CC#N)/N=C\F | 4.57 ± 0.03
CC/C(O)=C\O | CC.O=C=CO | 3.96 ± 0.01
CCC/C(=N\C)OC(N)CC | C=NC(=C)OC(N)CC.CC | 3.80 ± 0.03
C/C=C(\CCC)C(C)[SiH3] | C=CC(=C)C(C)[SiH3].CC | 3.46 ± 0.09
CCONC(C)(CC)CN | CC.CCO/N=C(/C)CN | 4.24 ± 0.03
CCCC(CC)(CN)OCC | CC.CCC/C(=C/N)OCC | 4.89 ± 0.03
CCB1C=C(F)CC1 | CC.FC1=CB=CC1 | 3.18 ± 0.02
CCC(N)/N=C(\O)OC(C)C | CC.CC(C)OC(=O)/N=C/N | 2.33 ± 0.03